Calculated start, saddle point and product (gas phase, no zero-point energy; ±0.6 kcal/mol)

C=CP(N=C)OC(C)F → C#N.C/C=P/OC(C)F (loss of hydrogen cyanide)

18
reactant, positions in Å
C 1.529 -2.562 -0.437
C 0.943 -1.397 -0.724
P -0.373 -0.745 0.323
N -1.718 -0.829 -0.732
C -1.968 -1.848 -1.447
O 0.015 0.844 0.136
C -0.304 1.719 1.172
C 0.517 2.967 1.030
F -1.641 2.048 1.085
H 2.284 -2.994 -1.079
H 1.270 -3.112 0.459
H 1.210 -0.842 -1.617
H -2.885 -1.867 -2.032
H -1.313 -2.720 -1.520
H -0.177 1.226 2.138
H 0.250 3.674 1.813
H 0.320 3.414 0.058
H 1.573 2.723 1.106

18
transition state, 42.8 kcal/mol above the reactant
C 0.938 -2.538 -0.963
C 1.012 -1.111 -0.950
P 0.199 -0.398 0.357
N -1.648 -1.169 -0.219
C -1.691 -2.269 -0.700
O -0.019 1.123 -0.186
C -0.550 2.070 0.706
C 0.538 2.836 1.404
F -1.293 2.927 -0.060
H 1.393 -3.049 -1.805
H 1.143 -3.041 -0.020
H 1.082 -0.574 -1.890
H -2.447 -2.974 -1.002
H -0.293 -2.772 -1.059
H -1.239 1.585 1.400
H 0.103 3.611 2.031
H 1.189 3.289 0.660
H 1.119 2.157 2.025

18
product, +5.6 kcal/mol relative to the reactant
C 1.706 -3.325 -1.120
C 1.503 -1.843 -1.013
P 0.381 -1.198 0.013
N -3.899 0.932 2.612
C -3.661 0.916 1.483
O 0.615 0.428 -0.221
C -0.330 1.287 0.308
C 0.233 2.673 0.385
F -1.436 1.299 -0.548
H 2.726 -3.595 -0.842
H 1.024 -3.876 -0.475
H 2.117 -1.197 -1.629
H -3.405 0.911 0.448
H 1.549 -3.661 -2.145
H -0.710 0.921 1.265
H -0.522 3.362 0.754
H 0.556 2.981 -0.606
H 1.085 2.681 1.059

Bond lengths, start to saddle to product (Å; atoms in order): P3-N4 1.71, 2.08, 5.44; C5-H14 1.09, 1.53, 7.83; C1-H14 3.05, 1.26, 1.09


BOC1C=C(C[SiH3])S1 → BO/C=C/C(=S)C[SiH3] (ring opening)

17
reactant, positions in Å
B 0.049 -2.272 1.725
O 1.354 -2.045 1.452
C 1.739 -1.015 0.578
C 1.144 0.352 0.751
C 0.631 0.529 -0.477
C -0.088 1.625 -1.162
Si -1.946 1.301 -1.188
S 1.030 -1.071 -1.151
H -0.170 -3.166 2.477
H -0.805 -1.603 1.234
H 2.823 -1.035 0.517
H 1.204 1.015 1.601
H 0.265 1.726 -2.190
H 0.102 2.570 -0.649
H -2.435 1.185 0.198
H -2.629 2.420 -1.864
H -2.217 0.047 -1.916

17
transition state, 17.7 kcal/mol above the reactant
B 0.277 -2.332 2.196
O 1.508 -1.921 1.762
C 1.624 -1.036 0.751
C 0.801 0.112 0.649
C 0.552 0.346 -0.685
C 0.013 1.587 -1.298
Si -1.870 1.552 -1.323
S 0.904 -1.070 -1.579
H 0.278 -3.023 3.159
H -0.693 -2.001 1.597
H 2.589 -1.090 0.271
H 0.450 0.672 1.505
H 0.355 1.662 -2.332
H 0.347 2.471 -0.754
H -2.376 1.418 0.056
H -2.378 2.811 -1.905
H -2.328 0.407 -2.130

17
product, -5.5 kcal/mol relative to the reactant
B 0.383 -1.522 2.932
O 1.429 -1.630 2.075
C 1.348 -1.314 0.753
C 0.776 -0.198 0.291
C 0.713 0.147 -1.131
C 0.066 1.461 -1.419
Si -1.813 1.267 -1.463
S 1.237 -0.829 -2.337
H 0.617 -1.749 4.073
H -0.692 -1.226 2.515
H 1.833 -2.030 0.104
H 0.344 0.503 0.995
H 0.383 1.836 -2.391
H 0.313 2.194 -0.648
H -2.275 0.677 -0.191
H -2.433 2.593 -1.639
H -2.179 0.382 -2.581

Changing bonds at start, saddle and product (Å; atoms numbered as listed): C3-S8 1.87, 2.44, 3.13


CC(C)(C)NC(=N)C=N → C#N.CC(C)(C)N[C]N (loss of hydrogen cyanide)

22
reactant, positions in Å
C 0.818 1.677 -0.312
C 0.397 0.537 0.617
C 1.522 0.272 1.610
C -0.871 0.892 1.392
N 0.217 -0.706 -0.135
C -0.671 -0.961 -1.137
N -1.564 -0.209 -1.666
C -0.549 -2.358 -1.678
N -1.266 -2.823 -2.612
H 1.764 1.438 -0.794
H 0.941 2.594 0.263
H 0.084 1.864 -1.093
H 2.442 0.003 1.091
H 1.252 -0.535 2.293
H 1.714 1.166 2.200
H -1.725 1.057 0.736
H -1.128 0.086 2.078
H -0.709 1.802 1.968
H 0.834 -1.462 0.105
H -1.590 0.715 -1.255
H 0.208 -3.001 -1.226
H -1.912 -2.081 -2.903

22
transition state, 41.0 kcal/mol above the reactant
C 0.806 1.652 -0.334
C 0.428 0.552 0.655
C 1.533 0.405 1.692
C -0.886 0.868 1.364
N 0.338 -0.751 -0.040
C -0.458 -1.158 -1.019
N -1.379 -0.421 -1.575
C -0.685 -2.828 -2.052
N -1.554 -2.732 -2.864
H 1.762 1.424 -0.804
H 0.896 2.603 0.190
H 0.067 1.771 -1.123
H 2.482 0.160 1.213
H 1.288 -0.381 2.408
H 1.659 1.336 2.240
H -1.718 0.973 0.671
H -1.137 0.076 2.067
H -0.791 1.805 1.913
H 0.997 -1.443 0.276
H -1.623 0.528 -1.361
H 0.051 -3.510 -1.657
H -1.869 -0.958 -2.317

22
product, +27.7 kcal/mol relative to the reactant
C 0.939 1.730 -0.167
C 0.491 0.573 0.726
C 1.622 0.249 1.697
C -0.754 0.933 1.536
N 0.274 -0.659 -0.066
C -0.573 -0.971 -1.051
N -1.414 -0.004 -1.444
C -1.135 -3.602 -2.834
N -1.452 -4.456 -3.543
H 1.840 1.454 -0.712
H 1.161 2.601 0.451
H 0.190 2.025 -0.898
H 2.532 -0.010 1.155
H 1.347 -0.586 2.342
H 1.834 1.111 2.328
H -1.619 1.159 0.916
H -1.025 0.105 2.189
H -0.548 1.807 2.152
H 0.879 -1.418 0.192
H -1.465 0.930 -1.073
H -0.855 -2.779 -2.170
H -2.055 -0.220 -2.183

Bond lengths, start to saddle to product (Å; atoms in order): C6-C8 1.50, 1.98, 3.23; N9-H22 1.03, 1.88, 4.49; N7-H22 2.27, 1.04, 1.00